Ring opening, calculated (electronic energies, gas phase; closed-shell steps only)

(reaction energy; eV)
CC1=CC=NC(CCCl)S1 → CC(=S)/C=C\N=C\CCCl: 0.81 ± 0.03
CC1OC(O)=C1CF → C/C=C(\CF)C(=O)O: -1.61 ± 0.02
O=C(F)C1=CC=COO1 → O=C/C=C\C(=O)C(=O)F: -2.55 ± 0.03
C=CC1=CNCN1CC → C=C[C-](C=N)[N+](=C)CC: 1.03 ± 0.03
BSC1=NCC1C → BS/C(=C\C)N=C: 0.11 ± 0.02
CC1=C(C(=O)F)NC1 → C=C(C)C(=N)C(=O)F: -0.59 ± 0.02
O=C=CN1C[C@@H](S)[C@H]1S → O=C=C[N-]CC(S)C=[SH+]: 1.62 ± 0.09
CC(=O)C1=C[C@@H](C)[C@@H]1N → C/C=C\C(=C/N)C(C)=O: -0.68 ± 0.03
CC1=C(N)C1OC=O → C/C([C]N)=C/OC=O: 0.54 ± 0.02
C/C=C1\[C@@H]2O[C@@](C)([C@H]2C)N1C → C/C=C1\[C@H]([O-])[C@H](C)C(C)=[N+]1C: 0.70 ± 0.03
FCCC1=NNCC1 → C=[NH+][N-]C(=C)CCF: 1.63 ± 0.02
CCC1=C(F)[Si@@H](C)[C@@H]1C → C/C=C(CC)/C(F)=[SiH]/C: 1.23 ± 0.03